Computed reactions, easiest found (gas phase, no zero-point energy; products apart; machine-learned potential, ±0.8 kcal/mol)

CC[C@@H](O)[C@](N)(F)[C@@H]1N[C@H]1N
* CC[C@@H](O)C(=N)[C@@H]1N[C@H]1N.F, ΔE 14.8 kcal/mol, barrier 44.2 kcal/mol
* CC[C@@H](O)[C@](N)(F)[C@H](N)C=N, ΔE -9.3 kcal/mol, barrier 47.3 kcal/mol
* CC[C@@H](O)[C@](N)(F)/C=N/CN, ΔE -4.9 kcal/mol, barrier 73.7 kcal/mol
* C/C=C/[C@](N)(F)[C@@H]1N[C@H]1N.O, ΔE 14.7 kcal/mol, barrier 77.3 kcal/mol
* CC[C@@H](O)/C(N)=C1/N[C@H]1N.F, ΔE 27.0 kcal/mol, barrier 84.5 kcal/mol
* CC.N[C@@H]1N[C@H]1[C@@](N)(F)C=O, ΔE 20.3 kcal/mol, barrier 94.3 kcal/mol
* CCC=O.N[C@@H]1N[C@H]1[C@@H](N)F, ΔE 18.6 kcal/mol, barrier 102.0 kcal/mol

N[C@@H]1CCCO[C@@]1(S)Cl
* Cl.NC1CCCOC1=S, ΔE 8.6 kcal/mol, barrier 26.9 kcal/mol
* NC(CCCO)C(=S)Cl, ΔE 10.0 kcal/mol, barrier 41.1 kcal/mol
* C=CC[C@@H](N)[C@](O)(S)Cl, ΔE 9.5 kcal/mol, barrier 78.1 kcal/mol
* N[C@@H](S)[C@]1(Cl)CCCO1, ΔE -2.0 kcal/mol, barrier 86.0 kcal/mol
* NCCCCOC(=S)Cl, ΔE 10.0 kcal/mol, barrier 95.9 kcal/mol